Isomers by computed energy, kJ/mol (electronic energies, gas phase; best shapes found)

isomer,energy
C/C=C(\C)C=O,0
C/C=C(/C)C=O,10 ± 1
CC1=C(C)C1O,161 ± 1
CC1=CC1(C)O,166 ± 1

---

isomer,energy
CC(=O)C(N)/C=C\[O-],0
C=C([O-])C(N)/C=C\O,37 ± 2
C/C([O-])=C(N)/C=C\O,43 ± 2

---

isomer,energy
C=CC(C)c1ccc(F)o1,0
C=CC(C)C#CCC(=O)F,49 ± 3
C[C@H]1C(=C=CC(=O)F)[C@H]1C,88 ± 3
C=CC1(C)C=C1CC(=O)F,120 ± 3
C=C[C@H](C)C1=C=C[C@@H](F)O1,280 ± 3

---

isomer,energy
CC(C)=C(CBr)C(N)=O,0
CC1(C)NC(=O)C1CBr,17 ± 3
CC(=O)/C(CBr)=C(\C)N,23 ± 3
C=C(C(=O)Br)C(C)(C)N,55 ± 3
CC(C)(N)C(=C=O)CBr,93 ± 3

---

isomer,energy
C[C@H]1CCC[C@@]1(C)F,0
C=CC(C)C(C)(C)F,70 ± 2
C[C@H]1C[C@](C)(F)[C@@H]1C,74 ± 2
CC(C)(F)C1CCC1,80 ± 2

---

isomer,energy
CC/C(Cl)=N/CC(C)Cl,0
CC/C(Cl)=N\C(C)CCl,17 ± 3
C=CCNC(Cl)(Cl)CC,59 ± 3
CCC(Cl)(Cl)N1CC1C,88 ± 3

---

isomer,energy
C=C(N)CCC(=O)Cl,0
N=C1CCC(Cl)OC1,25 ± 2
COC(Cl)CCC#N,29 ± 2
NC1=COC(Cl)CC1,33 ± 2
CCC(Cl)OCC#N,49 ± 2
N=C(CO)C/C=C/Cl,97 ± 2

---

isomer,energy
C=C(C)OCC#N,0
C=C=NCC(C)=O,36 ± 2
C=NC1=C(C)OC1,114 ± 2
CC12CN=C1CO2,256 ± 2

---

isomer,energy
CCC1=N[C@H](F)O[C@@]1(C)CC,0
CCC1=N[C@H](F)O[C@]1(C)CC,4 ± 3
CC/C(C)=C(CC)\N=C(/O)F,50 ± 3
CCC(/N=C/O)=C(\C)C(C)F,67 ± 3
C/C=C(C)/C(CC)=N\C(O)F,68 ± 3
CCC(/N=C/F)=C(\C)C(C)O,103 ± 3

---

isomer,energy
NC1=CSC(Cl)=C=C1,0
N/C(C=S)=C/C#CCl,2 ± 2
NC1=CC2=C(Cl)SC12,79 ± 2
NC1=CC#CSC1Cl,90 ± 2